N#CC1CN1 with 6 partners: lowest computed barriers found (electronic energies, gas phase; relative to separate molecules)

| partner | products | barrier (kJ/mol) | reaction energy (kJ/mol) |
|---|---|---|---|
| phenol | N=C([C@H]1C=CC=CC1=O)[C@@H]1CN1 | 128 ± 4 | +34 ± 4 |
| phosphine | N=C(P)C1CN1 | 208 ± 2 | -41 ± 2 |
| methanol | COC(=N)C1CN1 | 213 ± 2 | -69 ± 2 |
| 2-methoxybutadiene | C=C(OC)[C@H](C)N1C[C@@H]1C#N | 222 ± 3 | -86 ± 3 |
| acetic acid | CC(=O)OC(=N)C1CN1 | 90 ± 3 | -22 ± 3 |
| phosphaethene | CPN1CC1C#N | 125 ± 2 | -134 ± 2 |